Isomers by computed energy, kcal/mol (electronic energies, gas phase; best shapes found; ±0.6 kcal/mol)

C/N=C1\CCCC1C < CNC1CCC=C1C < C/N=C1\C[C@H](C)[C@H]1C < C=CC(C)/C(C)=N\C ≈ C=CC(C)C(=C)NC < C=C(NC)C1(C)CC1
0, 8, 18, 20, 20, 25

---

N#CC1=C(S)CNC1 < C=NC/C(S)=C/C#N < C=NC/C(C#N)=C/S < N=C=C1CNCC1=S < N=C=C1CNC=C1S
0, 14, 16, 20, 25

---

C=C1C=NCC1(C)Br < C=N/C=C(\C)C(=C)Br < C=N/C=C(/C)C(=C)Br < C=NCC(=C)C(=C)Br < C=C(Br)C1(C)C=NC1 < C[C@]1(Br)[C@@H]2N=C[C@@]21C
0, 21, 23, 27, 29, 46

---

CCC(C)/C(N)=N/N < CC/C(C)=C(\N)NN ≈ CC/C(C)=C(/N)NN
0, 17, 17

---

C/C=C1\[C@H](O)[C@]1(C)Cl ≈ C/C(CO)=C1\CC1Cl < CC(Cl)(CO)C1=CC1
0, 0, 12

---

CC1(C)[C@@H](C(=N)Cl)[C@H]1N < CC1(C)[C@H](N)[C@H]1C(=N)Cl < C=C(C)C(N)/C=C(/N)Cl < C[C@]12C[C@@](N)(Cl)[C@H]1[C@H]2N
0, 1, 3, 11

---

CC(C)=C(C)/C(C)=N\N < C=C(C)C(C)/C(C)=N/N ≈ CC(C)=C(C)/C(C)=N/N < C=C(NN)C(C)=C(C)C < C=C(C)/C(C)=C(/C)NN < CC1=C(C)C(C)(C)N1N < CC1=C(C)C(C)(NN)C1 < C=C(C)C(C)/C(C)=[NH+]/[NH-]
0, 2, 2, 11, 14, 17, 18, 24

---

C=C1CCC(Cl)C1 < CC=C1CC(Cl)C1 < CCC1=CC(Cl)C1 < ClC1CC2(CC2)C1 < CC(Cl)CC1=CC1
0, 20, 22, 28, 46

---

CC1(F)CCSC1 < C[C@H]1CSC[C@H]1F ≈ C[C@H]1CS[C@@H](F)C1
0, 3, 3

---

C=[N+](C)C(=O)/N=C\[S-] < CN1CO/C1=N\C=S < S/C=N\C12CN1CO2
0, 3, 30